Lowest calculated barriers found (gas phase, electronic energies; products apart; ±0.5 kcal/mol)

Reactant: C/C=C(\C)NOC
Product: C=O.CCC(C)=N
Barrier: 29.3 kcal/mol
Reaction energy: -28.0 kcal/mol